Isomers by computed energy, kcal/mol (gas phase, electronic energies; best shapes found; ±0.4 kcal/mol)

C=CC(=C=O)CCC(=O)O  0.0
O=C=C1CCOC(=O)CC1  1.3
C=CC1CC=C(O)OC1=O  2.3
CC1OC(O)=CCC1=C=O  14.3
C=CC(=C)C(=O)OC(=C)O  17.2
O=C1OC2(O)CC=C1CC2  34.2
C=CC(=C=O)C1CC1(O)O  35.8
O=C1C2=CCOC1(O)CC2  39.9